Lowest calculated barriers found (electronic energies, gas phase; reactants and products apart; closed-shell steps only; from a machine-learned potential)

reaction, reaction energy, barrier (eV)
C=C1NC1CO>>CC1=NC1CO,-0.33 ± 0.02,2.25 ± 0.02
C=C1NC1CO>>C=C=NCCO,-0.57 ± 0.02,2.39 ± 0.02
C=C1NC1CO>>C=C/N=C/CO,-0.97 ± 0.02,3.05 ± 0.02
C=C1NC1CO>>C=C/N=C\CO,-0.67 ± 0.02,3.05 ± 0.02
C=C1NC1CO>>C#CC(N)CO,-0.28 ± 0.02,3.64 ± 0.02
CC1(CBr)COCS1>>CCC1(Br)COCS1,+0.13 ± 0.02,2.88 ± 0.02
CC1(CBr)COCS1>>C=C(CBr)COCS,+0.89 ± 0.02,3.07 ± 0.03
CC1(CBr)COCS1>>C/C(=C/Br)COCS,+0.90 ± 0.02,3.17 ± 0.02
CC1(CBr)COCS1>>C/C(=C/OCS)CBr,+0.72 ± 0.02,3.46 ± 0.09
CC1(CBr)COCS1>>C/C(=C/O)CBr.C=S,+1.48 ± 0.03,3.81 ± 0.02
CC1(CBr)COCS1>>CC(C)(CBr)SC=O,-0.31 ± 0.03,3.96 ± 0.09
CC1(CBr)COCS1>>C[C@@]1(S)COC[C@H]1Br,+0.11 ± 0.02,4.22 ± 0.02
CC1(CBr)COCS1>>BrCC1COCSC1,+0.07 ± 0.02,4.23 ± 0.02
C#C/C=C/F.COCC(O)=S>>COC[C@@]1(O)C=C=C[C@H](F)S1,-0.30 ± 0.03,1.08 ± 0.03
C#C/C=C/F.COCC(O)=S>>COC[C@@]1(O)SC=C=C[C@H]1F,-0.32 ± 0.03,1.11 ± 0.03
C#C/C=C/F.COCC(O)=S>>COCC(=O)S/C=C/C=C/F,-1.83 ± 0.03,1.28 ± 0.03
C#C/C=C/F.COCC(O)=S>>C=C(/C=C/F)C(OC)C(O)=S,-1.64 ± 0.03,1.79 ± 0.09
C=C[C@@](C)(CCC)[C@H](C)[SiH3]>>C/C=C(\C)C(C)[SiH3].C=CC,+0.80 ± 0.03,2.51 ± 0.03
C=C[C@@](C)(CCC)[C@H](C)[SiH3]>>CCC[C@]1(C)CC[SiH2][C@H]1C,-1.10 ± 0.03,2.55 ± 0.03
C=C1CC(C)=C=C(C=S)N1>>C=C1CC(C)=C2SC=C2N1,-1.28 ± 0.03,0.31 ± 0.09
BC1(CCC(=O)C(C)F)OO1>>BOC(=O)CCC(=O)C(C)F,-5.24 ± 0.03,0.45 ± 0.09
BC1(CCC(=O)C(C)F)OO1>>CC(F)C(=O)CCC1=[O+]O[BH2-]1,-0.70 ± 0.03,0.54 ± 0.03
BC1(CCC(=O)C(C)F)OO1>>CC(F)C(=O)C/C=C1/[BH2-][OH+]O1,-0.23 ± 0.03,2.16 ± 0.03
BC1(CCC(=O)C(C)F)OO1>>C[C@@H](F)C(=O)CC[C@H]1BOO1,-2.02 ± 0.03,2.74 ± 0.03
BC1(CCC(=O)C(C)F)OO1>>BC1(CCC(=O)C=C)OO1.F,+0.54 ± 0.03,3.02 ± 0.03